Lowest calculated barriers found (gas phase, electronic energies; products apart; closed-shell steps only)

**CCCN(C)C(C)(C)C**

| product | reaction energy (kJ/mol) | barrier (kJ/mol) |
|---|---|---|
| CCCN(C)CC(C)C | -3 ± 3 | 468 ± 3 |

* * *

**C=C(C=O)C1=COCC1**

| product | reaction energy (kJ/mol) | barrier (kJ/mol) |
|---|---|---|
| O=CC1=C2CCOC2C1 | 114 ± 2 | 197 ± 2 |
| C=C=C1CCOC1.[C-]#[O+] | 100 ± 2 | 251 ± 2 |
| C1CC2=C3C[C@@H]3O[C@@H]2O1 | 223 ± 2 | 258 ± 2 |
| C=C(C=O)/C(C=O)=C/C | 16 ± 2 | 287 ± 2 |
| C=C(C=O)C1(C=O)CC1 | 38 ± 2 | 295 ± 9 |

* * *

**C/C=C(/C)CPCCC**

| product | reaction energy (kJ/mol) | barrier (kJ/mol) |
|---|---|---|
| C=C(C)CC.CCC=P | 108 ± 3 | 193 ± 3 |
| CCCP1CC1(C)CC | -8 ± 3 | 239 ± 9 |
| C=CC(=C)C.CCCP | 101 ± 3 | 255 ± 9 |
| C[C@@H]1CCCPC[C@@H]1C | -49 ± 3 | 423 ± 3 |

* * *

**C/C(=C/O)COC(O)CS**

| product | reaction energy (kJ/mol) | barrier (kJ/mol) |
|---|---|---|
| C=C(C)C=O.OC(O)CS | 8 ± 3 | 153 ± 3 |
| C/C(=C/O)CO.O=CCS | 59 ± 3 | 196 ± 3 |
| C[C@@H]1CO[C@@H](CS)O[C@@H]1O | -60 ± 3 | 281 ± 3 |
| C[C@@]1(CO)CO[C@H](CS)O1 | -32 ± 3 | 282 ± 3 |